Lowest calculated barriers found (gas phase, electronic energies; products apart)

Reactions of C=C(C)N(CCN)N=C(C)C
- C=CN.CC(C)=NN=C(C)C: barrier 50 ± 1 kcal/mol; ΔE 3 ± 1 kcal/mol
- C=C(C)N(C)N=C(C)C.C=N: barrier 77 ± 2 kcal/mol; ΔE 22 ± 1 kcal/mol